Loss of water: 6 computed examples (gas phase, no zero-point energy; products apart; closed-shell steps only; ±0.02 eV)

(barrier, reaction energy; eV)
CCC(O)/C(C)=C/SN>>C/C=C\C(C)=C\SN.O  3.30  0.56
C[C@@]1(O)C[C@@]1(O)CN>>CC1(O)C/C1=C\N.O  3.64  0.93
NN/C=C(/N)O>>N=C=CNN.O  3.12  1.34
C/C=C(\NC)C(N)O>>C/C=C(/C=N)NC.O  2.08  0.46
C=C=CNC(C)O>>C=C=C/N=C/C.O  2.59  0.54
C[C@@H](C=O)C[C@@H](N)O>>CC(C=O)CC=N.O  2.55  0.60